[4+2] cycloaddition, calculated (electronic energies, gas phase; relative to separate molecules; machine-learned potential, ±3 kJ/mol)

(barrier, reaction energy; kJ/mol)
FC1=CCN1.Oc1nc(O)c(F)o1>>OC1=N[C@@]2(O)O[C@]1(F)[C@]1(F)NC[C@H]21  57  -190
C#CN1NC1C.C=CN=N>>CC1NN1C1=CCC=NN1  94  -300
C1=CCC=C1.C=[N+]=[N-]>>C=[N+]1[N-][C@@H]2C=C[C@H]1C2  108  9
BC(=C)C1=CC1.C/C(C#N)=N\O>>BC1=C2CC2N=C(/C(C)=N/O)C1  110  -139
C=CC(=C)OC.[N-]=[N+]=CCCl>>COC1=CC/[N+](=C/CCl)[N-]C1  126  -27
CCC=[N+]=[N-].c1cc[nH]c1>>CC/C=[N+]1\[N-][C@@H]2C=C[C@H]1N2  136  83
C=[N+]=[N-].c1ccoc1>>C=[N+]1[N-][C@@H]2C=C[C@H]1O2  136  71
C1=CCC=C1.C=[N+]=[N-]>>[N-]=[N+]1C[C@@H]2C=C[C@H]1C2  139  3
C=CC=C.[N-]=[N+]=CC=O>>[N-]=[N+]=CC1CC=CCO1  144  -67
FC1=CC=CC1.O=c1[nH]c(F)no1>>FC1=NO[C@@]2(N1)O[C@H]1C=C[C@]2(F)C1  163  41
CCSC(=O)S.OC=C=C=S>>CCS[C@@]1(S)O[C@H](O)C#CS1  177  151
C=CP(C)Cl.CC#CC(N)=O>>CC1=C=C(N)OCC1P(C)Cl  179  4